[3,3] sigmatropic shift, calculated reaction energy (gas phase, electronic energies; closed-shell steps only; ±0.7 kcal/mol)

(reaction energy; kcal/mol)
- C=C(N)OC(C)(C)C#CC → CC(C)=C=C(C)CC(N)=O: -34.9
- BC=C=NP(C=C)C(C)(C)C → BC(C#N)C/C=P/C(C)(C)C: 2.8
- C=C=CC(O)SN=O → C=C(/C=C/O)ON=S: -6.8
- C=C1CC1/C(C)=C(\Br)C=O → C=C1C=C(C)C(Br)(C=O)C1: -40.8
- C=C=C([C@H](C)Cl)[C@H](C)N=C → C/C=N/CCC#CC(C)Cl: -1.5
- C=C=C(F)CC(C)=O → C=C(C)OCC#CF: 36.3